Loss of methanol: 6 computed examples (gas phase, no zero-point energy; products apart, ions in contact; closed-shell steps only; from a machine-learned potential, ±0.6 kcal/mol)

(barrier, reaction energy; kcal/mol)
CO[C@@]1(C)NC(=O)[C@H](N)[C@H]1C | CC1=NC(=O)[C@H](N)[C@H]1C.CO | 59.9 | 23.6
CO/C(O)=C/OCSC | CO.CSCOC=C=O | 48.3 | 25.6
CCC(C=O)(CN)OC | C/C=C(/C=O)CN.CO | 67.1 | 11.1
CO[C@@](C)([O-])O[C@@H]1CN1 | CC(=O)O[C-]1CN1.CO | 25.3 | 23.7
COC1(C)CC1=C=S | CC1=CC1=C=S.CO | 72.2 | 40.8
CNC(Cl)OC | C/N=C/Cl.CO | 65.2 | 19.3